[R]CN with nitrone (addition): computed barriers against R (gas phase, no zero-point energy; relative to separate molecules; lowest routes found; ±2 kJ/mol)

R = 2-hydroxyethyl: C=[N+](C)[O-].NCCCO → CN(O)CNCCCO

| R | barrier (kJ/mol) | reaction energy (kJ/mol) |
|---|---|---|
| methylthio | 92 | -62 |
| methoxy | 103 | -63 |
| methyl | 92 | -69 |
| acetoxy | 117 | -57 |
| 2-oxopropyl | 98 | -72 |
| cyanomethyl | 107 | -72 |
| chloromethyl | 95 | -69 |
| H | 91 | -71 |
| 2-hydroxyethyl | 104 | -52 |
| silyl | 91 | -75 |
| ethyl | 93 | -75 |
| amino | 95 | -66 |